Calculated reaction energies (gas phase, electronic energies; relative to separate molecules; products apart, ions in contact; closed-shell steps only)

Reactions of CC1(N)CN1S

| product | reaction energy (kJ/mol) | kind |
|---|---|---|
| CC(=N)CNS | -66 ± 2 |  |
| C=NC(C)=N.S | -36 ± 2 | loss of hydrogen sulfide |
| C=C(N)CNS | -47 ± 2 |  |
| [CH2-]/[N+](S)=C(/C)N | 111 ± 2 | ring opening |
| CC1(N)C=N1.S | 60 ± 2 | loss of hydrogen sulfide |

Reactions of CNPC(S)(Br)ONC=O

| product | reaction energy (kJ/mol) | kind |
|---|---|---|
| C[NH2+]PC(=S)ONC=O.[Br-] | 4 ± 3 | loss of bromide |
| CN[PH](Br)(OC=N)C(=O)S | -207 ± 3 |  |
| CNPC(S)(Br)O/N=C/O | 25 ± 3 | [1,3] hydrogen shift |
| CNP1OCNOC1(S)Br | -65 ± 3 |  |

Reactions of CO/N=C(\CN)C(C)OC

| product | reaction energy (kJ/mol) | kind |
|---|---|---|
| C=O.COC(C)C(=N)CN | -59 ± 3 | loss of formaldehyde |

Reactions of O=C1NC1Br

| product | reaction energy (kJ/mol) | kind |
|---|---|---|
| N=CC(=O)Br | -108 ± 1 |  |
| N=C1OC1Br | 23 ± 1 | [1,3] shift of a group |
| O=C/N=C\Br | -87 ± 1 |  |

Reactions of NC1(C=S)CC1.N[SiH](N)CO

| product | reaction energy (kJ/mol) | kind |
|---|---|---|
| N[SiH](N)COSCC1(N)CC1 | -11 ± 3 | addition |
| N[SiH](CO)NSCC1(N)CC1 | -31 ± 3 | addition |

Reactions of CN(C=C=C=C=O)N(C)CS

| product | reaction energy (kJ/mol) | kind |
|---|---|---|
| CN(C=C=C=C=O)[NH+](C)C[S-] | 95 ± 3 | [1,3] hydrogen shift |
| C/N=C/C=C=C=O.C=NCS | -62 ± 3 |  |
| C/N=C\C=C=C=O.C=NCS | -42 ± 3 |  |
| CN(C#CC#C[O-])[NH+](C)CS | 174 ± 3 | [1,3] hydrogen shift |

Reactions of C#C/C=C(/C)F.CC(C)(C)O

| product | reaction energy (kJ/mol) | kind |
|---|---|---|
| C/C(F)=C/C=C/OC(C)(C)C | -130 ± 3 | addition |

Reactions of C#CN1[C@@H]2CSC2=N[C@@H]1C

| product | reaction energy (kJ/mol) | kind |
|---|---|---|
| C#CN(C=C)C(C)N=C=S | -49 ± 3 |  |
| C=C=NC(C)/N=C1\C=CS1 | -30 ± 3 |  |
| C#CN(C=C)C1CSC1=N | 3 ± 3 |  |
| C#CN1C(CS)=C=NC1C | 176 ± 3 |  |

Reactions of CCCC(=C=O)C=C(C)C

| product | reaction energy (kJ/mol) | kind |
|---|---|---|
| CCCC1=CC(C)(C)C1=O | -8 ± 2 | ring closure (ring of 4) |
| CC(C)=CC1CCCC1=O | -80 ± 2 |  |
| C=C(C)[C@@H]1C(=O)[C@H]1CCC | 88 ± 2 |  |
| C=C(C)C1C(O)=C1CCC | 164 ± 2 |  |

Reactions of C1=CC12CN2.O=C(Cl)C1CO1

| product | reaction energy (kJ/mol) | kind |
|---|---|---|
| [O-]C(Cl)(C1CO1)[NH+]1CC12C=C2 | 2 ± 3 | addition |
| C#C[C@@]1(C(=O)[C@@H]2CO2)CN1.Cl | -111 ± 3 |  |
| Cl.O=C(C1=C[C@@]12CN2)[C@H]1CO1 | -19 ± 3 |  |

Reactions of C/C=N/C=[N+](/N)[BH2-]C(C)(N)CC

| product | reaction energy (kJ/mol) | kind |
|---|---|---|
| CC/N=C\N(N)BC(C)(N)CC | -73 ± 4 | [1,5] hydrogen shift |

Reactions of N/C=C(\P)CO.O=C=CC(Br)Br

| product | reaction energy (kJ/mol) | kind |
|---|---|---|
| [Br-].[NH2+]=CC(P)(CO)C(=O)/C=C/Br | -60 ± 4 |  |
| NC(C(=O)CC(Br)Br)C(=P)CO | -104 ± 4 | addition |
| O=C(CC(Br)Br)N/C=C(\P)CO | -168 ± 4 | addition |